Computed reactions and barriers (gas phase, electronic energies; products apart; from a machine-learned potential)

reactant: C[C@@H]1N/C1=C(\CN)[C@@H:2]([O:1]C)[NH2:3]
product: CC1N/C1=C(\CN)[CH:2]=[NH:3].C[OH:1]
bonds: broken O1–C2, N3–H4; formed O1–H4
barrier: 227 ± 3 kJ/mol
reaction energy: 50 ± 3 kJ/mol

reactant: CO[C@@H](N)/C(=C1/[NH:2][C@H:3]1C)[CH2:1]N
product: COC(N)C(/C([NH2:2])=[CH:3]\C)=[CH:1]/N
bonds: broken C1–H4, N2–C3; formed N2–H4
barrier: 236 ± 3 kJ/mol
reaction energy: -114 ± 3 kJ/mol

reactant: C=CC(C1=C([CH3:2])C1)=[O:1]
product: C=C/C(=C1\CC1=[CH2:2])[OH:1]
bonds: broken C2–H3; formed O1–H3
barrier: 165 ± 1 kJ/mol
reaction energy: 19 ± 1 kJ/mol

reactant: C=CC(C1=C([CH3:2])C1)=[O:1]
product: C=C/C(=C1/CC1=[CH2:2])[OH:1]
bonds: broken C2–H3; formed O1–H3
barrier: 262 ± 1 kJ/mol
reaction energy: 18 ± 1 kJ/mol

reactant: CS[C:1](Cl)([CH3:2])[O:3]C#[N:4]
product: C(=[O:3])=[NH:4].CS[C:1](Cl)=[CH2:2]
bonds: broken C1–O3, C2–H5; formed N4–H5
barrier: 153 ± 2 kJ/mol
reaction energy: -32 ± 2 kJ/mol

reactant: CS[C:1](OC#N)([CH3:2])[Cl:3]
product: CS[C:1](OC#N)=[CH2:2].[ClH:3]
bonds: broken C1–Cl3, C2–H4; formed Cl3–H4
barrier: 186 ± 2 kJ/mol
reaction energy: 79 ± 2 kJ/mol

reactant: CS[C:1](C)([Cl:2])[O:3][C:4]#N
product: CS[C:1](C)=[O:3].N#[C:4][Cl:2]
bonds: broken C1–Cl2, O3–C4; formed Cl2–C4
barrier: 217 ± 2 kJ/mol
reaction energy: -19 ± 2 kJ/mol

reactant: C[C:3](OC#N)([S:2][CH3:1])[Cl:4]
product: C[C:3](OC#N)([CH3:1])[S:2][Cl:4]
bonds: broken C1–S2, C3–Cl4; formed C1–C3, S2–Cl4
barrier: 283 ± 2 kJ/mol
reaction energy: -10 ± 2 kJ/mol

reactant: FC1=C(F)[CH2:2][O:1]N1
product: FC(/C(F)=[NH+]\[O-:1])=[CH2:2]
bonds: broken O1–C2
barrier: 121 ± 2 kJ/mol
reaction energy: -18 ± 2 kJ/mol

reactant: FC1=[C:1](F)[CH2:4][O:3][NH:2]1
product: FC([CH:1](F)[CH:4]=[O:3])=[NH:2]
bonds: broken N2–O3, C4–H5; formed C1–H5
barrier: 128 ± 9 kJ/mol
reaction energy: -229 ± 2 kJ/mol

reactant: FC1=C(F)[CH2:2]O[NH:1]1
product: Fc1c(F)[cH:2]o[n:1]1.[H:3][H:4]
bonds: broken N1–H3, C2–H4; formed H3–H4
barrier: 225 ± 2 kJ/mol
reaction energy: 2 ± 2 kJ/mol